Easiest computed reactions found for OCCCCCl, by partner (gas phase, no zero-point energy; reactants and products apart; closed-shell steps only; from a machine-learned potential)

barrier and reaction energy in kcal/mol
ozone → OOOC(O)CCCCl   19 ± 2   -55 ± 1
hydroxyborane → OBOCCCCCl.[H][H]   25 ± 1   -28 ± 1
silane → [H][H].[SiH3]OCCCCCl   35 ± 1   -16 ± 1
boron trifluoride → C=CCCO.F.FB(F)Cl   48 ± 1   34 ± 1
isoprene → C=CC(C)(C)OCCCCCl   52 ± 1   -14 ± 1
hydrogen fluoride → FCCCCCl.O   60 ± 1   -1 ± 1